Isomers, calculated energies in kcal/mol (electronic energies, gas phase; best shapes found; from a machine-learned potential, ±0.6 kcal/mol)

isomer,energy
CC1(C(N)=S)CC1,0.0
CCC1(C)SC1=N,8.5
CC1(C(=N)S)CC1,12.8

isomer,energy
COC1=[N+]=CC[BH2-]1,0.0
B[C@H]1C=N[C@@H]1OC,26.4
BC1(OC)CC=N1,29.5

isomer,energy
C=C(OCC)C(F)CC,0.0
C=C(F)C(C)(C)OCC,3.3
CCO[C@]1(C)CC[C@@H]1F,6.7

isomer,energy
C=NNC(O)(C=O)CP,0.0
C=NN[C@]1(O)CP[C@H]1O,0.8
C=NN[C@]1(CP)O[C@H]1O,15.2

isomer,energy
CC(=O)OCON=O,0.0
CC(=O)OC[N+](=O)[O-],1.5
CC(=O)O/C=[N+](\[O-])O,19.1
CC(=O)O/C=[N+](/[O-])O,21.4

isomer,energy
C/C(=C/N)C(=N)N(C)C,0.0
CC1=C(N(C)C)NC1N,22.1
CC([C]N)C(=N)N(C)C,36.0

isomer,energy
C[C@H](C=O)C[C@@H](Cl)CCS,0.0
C/C(=C\C(Cl)CCS)CO,9.0
C/C(=C/C(Cl)CCS)CO,9.9
C=C(CO)CC(Cl)CCS,10.2
C[C@]1(C[C@@H](Cl)CCS)CO1,17.1

isomer,energy
CC(C(=O)CC=O)=[N+]([O-])[O-],0.0
C/C(C(=O)/C=C/[O-])=[N+](\[O-])O,9.7
CC(C(=O)/C=C/O)=[N+]([O-])[O-],10.2
C=C([O-])C(=O)/C(C)=[N+](/[O-])O,19.7

isomer,energy
C[C@]1(N)C[C@]1(C)C#N,0.0
C=C1CC(C)(N)C1=N,16.0
C=C(N)CC(C)=C=N,17.4
C[C@]12C[C@@]1(N)CC2=N,21.9
CC1[C]NCC(=N)C1,31.2
C=C(N)CC1(C)C=N1,32.6

isomer,energy
BNC(C)(CN)C(=O)CC,0.0
CC[C@]12C[C@@]1(CN)[NH2+][BH2-]O2,13.2
BNC(C)(CN)/C(O)=C/C,13.7